Lowest calculated barriers found (gas phase, electronic energies; relative to separate molecules; machine-learned potential)

reaction, reaction energy, barrier (kcal/mol)
C=CC(=C)C.C=CCC1=CC1 >> C=CC[C@]12CC=C(C)C[C@H]1C2  -69.8 ± 0.4  15.8 ± 0.5
C=CC(=C)C.C=CCC1=CC1 >> CC1=CCCC(CC2=CC2)C1  -45.3 ± 0.5  24.0 ± 0.5
C=CC(=C)C.C=CCC1=CC1 >> CC1=CCC(CC2=CC2)CC1  -45.0 ± 0.4  25.6 ± 0.5
C=CC(=C)C.C=CCC1=CC1 >> C=C/C=C1\CC1C(C)(C)C=C  -40.0 ± 0.4  31.8 ± 0.4
C=CC(=C)C.COC1=CC1 >> CO[C@]12CC=C(C)C[C@H]1C2  -69.2 ± 0.4  17.1 ± 0.4
C#CCC1=CC1.C=CC(=C)C >> CC1=CCC=C(CC2=CC2)C1  -60.7 ± 0.4  25.7 ± 0.5
C#CCC1=CC1.C=CC(=C)C >> C=C=C(C)CC(=C)CC1=CC1  -24.9 ± 0.4  43.8 ± 0.5
C=CC(=C)C.Clc1ccc(C2=CC2)cc1 >> CC1=CC[C@]2(c3ccc(Cl)cc3)C[C@@H]2C1  -66.2 ± 1.1  15.0 ± 1.1
CS.ClCC1=CC1 >> C[SH+]C1C[C-]1CCl  31.9 ± 0.5  33.0 ± 0.5
CS.ClCC1=CC1 >> CSC1(CCl)CC1  -50.4 ± 0.5  36.2 ± 0.6
C=CCC1=CC1.CS >> C=CCC1(SC)CC1  -48.9 ± 0.6  36.5 ± 0.6
C=CCC1=CC1.CS >> C=CC[C@H]1C[C@@H]1SC  -48.4 ± 0.6  40.3 ± 0.6
C=CCC1=CC1.CS >> CSC(C)CC1=CC1  -24.9 ± 0.6  45.4 ± 0.6